Computed reactions, easiest found (electronic energies, gas phase; reactants and products apart; closed-shell steps only; machine-learned potential)

Reactant: FCSC1NNS1
Product: N=[NH+]C([S-])SCF
Barrier: 24.3 ± 2.1 kcal/mol
Reaction energy: -1.9 ± 0.5 kcal/mol

Reactant: FCSC1NNS1
Product: FCS/C=[NH+]/N[S-]
Barrier: 26.4 ± 0.6 kcal/mol
Reaction energy: +12.5 ± 0.5 kcal/mol

Reactant: FCSC1NNS1
Product: N=S1NC1SCF
Barrier: 37.0 ± 2.1 kcal/mol
Reaction energy: +3.4 ± 0.5 kcal/mol

---

Reactant: C[C@H]1CC(=N)[C@H](N)C1
Product: C[C@@H]1C[C@H]2N[C@@]2(N)C1
Barrier: 71.1 ± 0.6 kcal/mol
Reaction energy: +14.2 ± 0.6 kcal/mol

Reactant: C[C@H]1CC(=N)[C@H](N)C1
Product: CC1C=CC(=N)C1.N
Barrier: 73.4 ± 0.6 kcal/mol
Reaction energy: +11.1 ± 0.6 kcal/mol

Reactant: C[C@H]1CC(=N)[C@H](N)C1
Product: C[C@H]1C=C(N)[C@H](N)C1
Barrier: 75.8 ± 0.6 kcal/mol
Reaction energy: +0.5 ± 0.6 kcal/mol

Reactant: C[C@H]1CC(=N)[C@H](N)C1
Product: CC(C)CC(N)C#N
Barrier: 95.5 ± 0.6 kcal/mol
Reaction energy: -0.1 ± 0.6 kcal/mol

Reactant: C[C@H]1CC(=N)[C@H](N)C1
Product: CC(C)CC(=N)C=N
Barrier: 101.6 ± 0.6 kcal/mol
Reaction energy: +10.0 ± 0.6 kcal/mol

---

Reactant: CB1CC(C)O1.O=NSCO
Product: CB(OC(C)C)C(O)SN=O
Barrier: 51.2 ± 0.8 kcal/mol
Reaction energy: -26.1 ± 0.8 kcal/mol

---

Reactant: CS[C@]1(C)CCC(=S)[C@@H](N)O1
Product: CSC(C)(O)CCC(=S)C=N
Barrier: 49.3 ± 0.8 kcal/mol
Reaction energy: +12.3 ± 0.8 kcal/mol

Reactant: CS[C@]1(C)CCC(=S)[C@@H](N)O1
Product: CS[C@]1(C)CC=C(S)[C@@H](N)O1
Barrier: 64.0 ± 0.8 kcal/mol
Reaction energy: 0.0 ± 0.8 kcal/mol

Reactant: CS[C@]1(C)CCC(=S)[C@@H](N)O1
Product: C=C(CCC(=S)C(N)O)SC
Barrier: 72.6 ± 0.8 kcal/mol
Reaction energy: +13.7 ± 0.8 kcal/mol

Reactant: CS[C@]1(C)CCC(=S)[C@@H](N)O1
Product: CC[C@](C)(O[C@@H]1NC1=S)SC
Barrier: 104.2 ± 0.8 kcal/mol
Reaction energy: +40.6 ± 0.8 kcal/mol

---

Reactant: CCOC(C#N)(C=N)SC
Product: C=S.CCOC(=C=N)C=N
Barrier: 52.9 ± 0.7 kcal/mol
Reaction energy: +51.8 ± 0.7 kcal/mol

Reactant: CCOC(C#N)(C=N)SC
Product: CC=O.CSC(=C=N)C=N
Barrier: 58.6 ± 0.7 kcal/mol
Reaction energy: +21.7 ± 0.7 kcal/mol

Reactant: CCOC(C#N)(C=N)SC
Product: C=C.CSC(O)(C#N)C=N
Barrier: 67.2 ± 0.7 kcal/mol
Reaction energy: +15.6 ± 0.7 kcal/mol

Reactant: CCOC(C#N)(C=N)SC
Product: C#N.CCOC(C#N)SC
Barrier: 93.0 ± 0.7 kcal/mol
Reaction energy: +7.8 ± 0.7 kcal/mol

---

Reactant: CC(=N)[C@](N)(O)[C@H](C)S
Product: CC(=N)C(=O)C(C)S.N
Barrier: 35.5 ± 0.6 kcal/mol
Reaction energy: +8.3 ± 0.6 kcal/mol

Reactant: CC(=N)[C@](N)(O)[C@H](C)S
Product: CC(=N)C(=N)C(C)S.O
Barrier: 56.4 ± 0.6 kcal/mol
Reaction energy: +14.9 ± 0.6 kcal/mol